Computed reactant, transition state and product (gas phase, electronic energies; machine-learned potential, ±1.8 kJ/mol)

N=C=CC1CO1 → N=C1C=CCO1 ([1,3] shift of a group)

11
reactant, positions in Å
N 0.93 -0.24 -2.53
C 0.72 -0.53 -1.36
C 0.64 -0.81 -0.08
C 0.22 0.19 0.93
C -1.16 0.68 1.02
O -0.12 1.48 0.44
H 0.13 -0.35 -3.15
H 0.89 -1.82 0.24
H 0.82 0.21 1.84
H -1.54 1.05 1.97
H -1.89 0.29 0.32

11
transition state, 161 kJ/mol above the reactant
N 0.86 -0.12 -2.34
C 0.56 -0.39 -1.20
C 0.68 -0.90 0.06
C 0.09 -0.19 1.09
C -1.04 0.72 0.81
O -0.29 1.46 -0.08
H 0.22 0.12 -3.08
H 1.28 -1.78 0.22
H 0.53 -0.25 2.08
H -1.35 1.28 1.70
H -1.91 0.21 0.37

11
product, -193 kJ/mol relative to the reactant
N 1.00 0.07 -2.14
C 0.43 0.05 -1.01
C 0.82 -0.76 0.15
C -0.03 -0.49 1.15
C -1.03 0.52 0.69
O -0.66 0.80 -0.66
H 0.52 0.72 -2.77
H 1.65 -1.43 0.13
H -0.03 -0.92 2.14
H -0.98 1.45 1.27
H -2.05 0.14 0.71

Bond lengths, start to saddle to product (Å; atoms in order): C4–O6 1.42, 2.05, 2.32; C2–O6 2.82, 2.33, 1.37